Computed reactions, easiest found (electronic energies, gas phase; products apart; closed-shell steps only)

Reactions of CC[C@@]1(C)N=C(F)[C@H]1C

| product | reaction energy (eV) | barrier (eV) |
|---|---|---|
| C/C=C(F)/N=C(/C)CC | -0.02 ± 0.03 | 1.55 ± 0.03 |
| C/C=C(F)\N=C(/C)CC | -0.04 ± 0.03 | 1.79 ± 0.03 |


Reactions of COC(C#N)C(=O)S

| product | reaction energy (eV) | barrier (eV) |
|---|---|---|
| COC(C#N)C(O)=S | 0.16 ± 0.02 | 1.46 ± 0.03 |
| COC=C=N.O=C=S | 0.79 ± 0.02 | 1.88 ± 0.02 |
| C=O.N=C=CC(=O)S | 1.05 ± 0.02 | 2.72 ± 0.02 |
| COCC#N.O=C=S | -0.46 ± 0.02 | 3.13 ± 0.02 |


Reactions of OC[C@@H]1[C@@H](F)[C@H]1Cl

| product | reaction energy (eV) | barrier (eV) |
|---|---|---|
| OCC(F)/C=C\Cl | -0.59 ± 0.02 | 2.65 ± 0.09 |
| C=C[C@H](Cl)[C@@H](O)F | -0.94 ± 0.02 | 3.19 ± 0.02 |
| C=C1[C@@H](F)[C@H]1Cl.O | 1.05 ± 0.02 | 3.19 ± 0.02 |
| O=CCC(F)CCl | -1.12 ± 0.02 | 3.29 ± 0.02 |
| Cl.OCC1=CC1F | 1.29 ± 0.02 | 3.40 ± 0.02 |
| F.OCC1=CC1Cl | 1.16 ± 0.02 | 3.40 ± 0.02 |